Calculated relative energies of isomers, eV (gas phase, no zero-point energy; best shapes found)

| isomer | energy |
|---|---|
| CO[C@@H]1CC[C@@H](O)C1=O | 0.00 |
| COC1CCC(O)=C1O | 0.17 ± 0.02 |
| CCC(OC)C(=O)C=O | 0.48 ± 0.02 |

| isomer | energy |
|---|---|
| CCSC(=N)C=C=O | 0.00 |
| CCSC(N)=C=C=O | 0.27 ± 0.02 |
| CCSC(=N)C#CO | 1.42 ± 0.02 |

| isomer | energy |
|---|---|
| O=C1CCC(Br)C1 | 0.00 |
| O=C1CCCC1Br | 0.09 ± 0.02 |
| OC1=C(Br)CCC1 | 0.43 ± 0.02 |
| OC1=CCCC1Br | 0.48 ± 0.02 |
| O=C1CCC1CBr | 0.89 ± 0.02 |
| O=C=CCCCBr | 0.97 ± 0.02 |
| O=CCC/C=C/Br | 1.10 ± 0.02 |
| CCCC(Br)=C=O | 1.22 ± 0.02 |
| C=CC(Br)C(=C)O | 1.28 ± 0.02 |
| C=CC/C(O)=C\Br | 1.43 ± 0.02 |

| isomer | energy |
|---|---|
| O=C1CCCC1C(F)(F)F | 0.00 |
| OC1=C(C(F)(F)F)CCC1 | 0.31 ± 0.03 |
| OC1=CCCC1C(F)(F)F | 0.41 ± 0.03 |
| O=C1CCCC(F)C1(F)F | 0.55 ± 0.03 |
| O=C=CCCCC(F)(F)F | 0.82 ± 0.03 |
| O=CCC/C=C/C(F)(F)F | 0.95 ± 0.03 |
| CCCC(=C=O)C(F)(F)F | 0.96 ± 0.03 |
| O=CCC/C=C\C(F)(F)F | 1.04 ± 0.03 |
| C=CC/C(O)=C/C(F)(F)F | 1.18 ± 0.03 |
| C=CC/C(O)=C\C(F)(F)F | 1.21 ± 0.03 |

| isomer | energy |
|---|---|
| C1=COC2=C(C1)CCC2 | 0.00 |
| C=C1CC2CCC=C2O1 | 0.35 ± 0.02 |
| C#CCC1CCCC1=O | 0.74 ± 0.02 |
| C#CCC1=C(O)CCC1 | 1.15 ± 0.02 |
| C=C=COC1=CCCC1 | 1.80 ± 0.02 |
| C1=CO[C@@H]2CCC[C@H]2C=1 | 2.20 ± 0.02 |
| C1=C2C[C@@H]3CCC[C@]23O1 | 2.50 ± 0.02 |
| O[C@@]12C=C=C[C@@H]1CCC2 | 2.76 ± 0.09 |

| isomer | energy |
|---|---|
| NC=C=C=C(O)CCCl | 0.00 |
| CCC(O)=C=C=C(N)Cl | 0.01 ± 0.03 |
| NC(Cl)C#CC1(O)CC1 | 0.26 ± 0.03 |
| NC(Cl)/C=C1/OC12CC2 | 0.70 ± 0.03 |

| isomer | energy |
|---|---|
| C[Si](C)(C)C1CCCC1=O | 0.00 |
| C[Si](C)(C)C1CCC=C1O | 0.59 ± 0.03 |
| CCCC(=C=O)[Si](C)(C)C | 0.63 ± 0.03 |
| C=C(C(=O)CC)[Si](C)(C)C | 0.66 ± 0.03 |
| C=CC(C(C)=O)[Si](C)(C)C | 0.66 ± 0.03 |
| C=CCC(C=O)[Si](C)(C)C | 1.02 ± 0.03 |
| C[Si](C)(C)/C=C/CCC=O | 1.06 ± 0.03 |
| C[Si](C)(C)CCCC=C=O | 1.10 ± 0.03 |
| C[Si](C)(C)[C@@]12CCC[C@@H]1O2 | 1.10 ± 0.03 |

| isomer | energy |
|---|---|
| O=C1CCC(OC(F)(F)F)C1 | 0.00 |
| O=C1CCCC1OC(F)(F)F | 0.20 ± 0.03 |
| OC1=CCCC1OC(F)(F)F | 0.49 ± 0.03 |
| OC1=C(OC(F)(F)F)CCC1 | 0.54 ± 0.03 |
| O=C=CCCCOC(F)(F)F | 1.02 ± 0.03 |
| O=C[C@@H]1CC[C@H]1OC(F)(F)F | 1.10 ± 0.03 |
| C=CC(OC(F)(F)F)C(=C)O | 1.37 ± 0.03 |
| CCCC(=C=O)OC(F)(F)F | 1.45 ± 0.03 |

| isomer | energy |
|---|---|
| COC(C)(CN)NBr | 0.00 |
| CONC(C)(Br)CN | 0.41 ± 0.02 |
| C[NH+]([O-])C(C)(Br)CN | 1.15 ± 0.02 |

| isomer | energy |
|---|---|
| CC1(CO)CCNC1 | 0.00 |
| NCCC1(CO)CC1 | 0.75 ± 0.02 |
| CC1(CCN)COC1 | 1.01 ± 0.02 |